Computed reactions and their energies (gas phase, electronic energies; reactants and products apart; closed-shell steps only; from a machine-learned potential)

{
 "reactant": "C=C1CC(C)=C(ON)O1",
 "reactions_kj_mol": [
  {
   "product": "C=C1CC(C)(N)C(=O)O1",
   "reaction_energy": -273,
   "error": 3,
   "type": "[1,3] shift of a group"
  },
  {
   "product": "C=C1C[C@@]2(C)O[C@@]12ON",
   "reaction_energy": 130,
   "error": 3
  }
 ]
}
{
 "reactant": "CC(Br)c1ccc(F)cc1.O=[O+][O-]",
 "reactions_kj_mol": [
  {
   "product": "C[C@@H](Br)[C@]12C=CC(F)=C[C@H]1OOO2",
   "reaction_energy": -104,
   "error": 4,
   "type": "[3+2] cycloaddition"
  },
  {
   "product": "C[C@@H](Br)C1=CC=C(F)[C@H]2OOO[C@@H]12",
   "reaction_energy": -97,
   "error": 4,
   "type": "cycloaddition"
  }
 ]
}
{
 "reactant": "C/C(N)=C(\\C)P.OC(O)S",
 "reactions_kj_mol": [
  {
   "product": "C[C@@H](P)[C@](C)(N)SC(O)O",
   "reaction_energy": -70,
   "error": 3,
   "type": "addition"
  },
  {
   "product": "C[C@@H](N)[C@](C)(P)SC(O)O",
   "reaction_energy": -52,
   "error": 3,
   "type": "addition"
  },
  {
   "product": "C[C@@H](N)[C@](C)(P)O[C@@H](O)S",
   "reaction_energy": -24,
   "error": 3,
   "type": "addition"
  },
  {
   "product": "C[C@@H](P)[C@](C)(N)C(O)(O)S",
   "reaction_energy": -75,
   "error": 3,
   "type": "addition"
  }
 ]
}
{
 "reactant": "CC(Br)C1CCC1",
 "reactions_kj_mol": [
  {
   "product": "Br.C=CC1CCC1",
   "reaction_energy": 103,
   "error": 2,
   "type": "loss of hydrogen bromide"
  },
  {
   "product": "Br.CC=C1CCC1",
   "reaction_energy": 98,
   "error": 2,
   "type": "loss of hydrogen bromide"
  },
  {
   "product": "BrCCC1CCC1",
   "reaction_energy": 14,
   "error": 2
  },
  {
   "product": "C=CCCC(C)Br",
   "reaction_energy": -9,
   "error": 2
  },
  {
   "product": "CCC/C=C(/C)Br",
   "reaction_energy": -15,
   "error": 2
  }
 ]
}
{
 "reactant": "CO[SiH]1C=C1CCl",
 "reactions_kj_mol": [
  {
   "product": "C=C=C[SiH](Cl)OC",
   "reaction_energy": -176,
   "error": 2
  },
  {
   "product": "CO[SiH](Cl)C1=CC1",
   "reaction_energy": -94,
   "error": 2
  },
  {
   "product": "CO[Si@@H]1[C@H]2C[C@]21Cl",
   "reaction_energy": 41,
   "error": 2
  }
 ]
}
{
 "reactant": "CC(Br)CC#N",
 "reactions_kj_mol": [
  {
   "product": "Br.C/C=C\\C#N",
   "reaction_energy": 79,
   "error": 2,
   "type": "loss of hydrogen bromide"
  },
  {
   "product": "Br.C/C=C/C#N",
   "reaction_energy": 81,
   "error": 2,
   "type": "loss of hydrogen bromide"
  },
  {
   "product": "Br.C=CCC#N",
   "reaction_energy": 96,
   "error": 2,
   "type": "loss of hydrogen bromide"
  },
  {
   "product": "N#CCCCBr",
   "reaction_energy": 3,
   "error": 2
  },
  {
   "product": "C=C=N.C=CBr",
   "reaction_energy": 227,
   "error": 2
  },
  {
   "product": "CC(C#N)CBr",
   "reaction_energy": 8,
   "error": 2
  },
  {
   "product": "CC(Br)C=C=N",
   "reaction_energy": 108,
   "error": 2
  }
 ]
}
{
 "reactant": "BC.Clc1ccc(CCBr)cc1",
 "reactions_kj_mol": [
  {
   "product": "CB[C@@H]1C=C(CCBr)C=C[C@H]1Cl",
   "reaction_energy": -4,
   "error": 4,
   "type": "addition"
  },
  {
   "product": "CBC1C=C(CCBr)CC=C1Cl",
   "reaction_energy": -9,
   "error": 4,
   "type": "addition"
  },
  {
   "product": "CB[C@]1(CCBr)C=C[C@@H](Cl)C=C1",
   "reaction_energy": -7,
   "error": 4,
   "type": "addition"
  },
  {
   "product": "BCC1C=C(Cl)CC=C1CCBr",
   "reaction_energy": 47,
   "error": 4,
   "type": "addition"
  },
  {
   "product": "BC[C@]1(Cl)C=C[C@@H](CCBr)C=C1",
   "reaction_energy": 53,
   "error": 4,
   "type": "addition"
  }
 ]
}
{
 "reactant": "CC(=O)CC[C@@H](Br)[C@@H]1CO1",
 "reactions_kj_mol": [
  {
   "product": "CC(=O)CCC(Br)C(C)=O",
   "reaction_energy": -115,
   "error": 3
  },
  {
   "product": "Br.CC(=O)CC/C=C1/CO1",
   "reaction_energy": 122,
   "error": 3,
   "type": "loss of hydrogen bromide"
  },
  {
   "product": "CC(=O)CC/C(Br)=C/CO",
   "reaction_energy": -38,
   "error": 3
  },
  {
   "product": "C=C(O)CC[C@@H](Br)[C@@H]1CO1",
   "reaction_energy": 60,
   "error": 3,
   "type": "[1,3] hydrogen shift"
  },
  {
   "product": "C/C(O)=C/C[C@@H](Br)[C@@H]1CO1",
   "reaction_energy": 38,
   "error": 3,
   "type": "[1,3] hydrogen shift"
  },
  {
   "product": "C[C@]1(O)CC[C@@H](Br)[C@@]12CO2",
   "reaction_energy": -13,
   "error": 3
  }
 ]
}
{
 "reactant": "BrCCc1cccs1.Oc1ccccc1",
 "reactions_kj_mol": [
  {
   "product": "O=C1C=CC=C[C@@H]1[C@H]1C=CS[C@@H]1CCBr",
   "reaction_energy": 59,
   "error": 4,
   "type": "addition"
  },
  {
   "product": "Oc1ccccc1C1(CCBr)C=CCS1",
   "reaction_energy": -7,
   "error": 4,
   "type": "addition"
  },
  {
   "product": "OC1=CCC=C[C@@H]1[C@@H](Br)Cc1cccs1",
   "reaction_energy": 35,
   "error": 4,
   "type": "addition"
  }
 ]
}
{
 "reactant": "C=C(F)[C@@]1(N)[C@H](C)CN1C",
 "reactions_kj_mol": [
  {
   "product": "C=NCC(C)/C(N)=C(/C)F",
   "reaction_energy": -36,
   "error": 3
  },
  {
   "product": "C=C(F)C(=N)C(C)CNC",
   "reaction_energy": -27,
   "error": 3
  },
  {
   "product": "C=CCN(C)/C(N)=C(/C)F",
   "reaction_energy": 14,
   "error": 3
  },
  {
   "product": "C#C[C@@]1(N)[C@H](C)CN1C.F",
   "reaction_energy": 112,
   "error": 3,
   "type": "loss of hydrogen fluoride"
  }
 ]
}
{
 "reactant": "N=CC1(Br)CN1",
 "reactions_kj_mol": [
  {
   "product": "C=[NH+][C-](Br)C=N",
   "reaction_energy": 59,
   "error": 2,
   "type": "ring opening"
  },
  {
   "product": "Br.N=CC1=NC1",
   "reaction_energy": 104,
   "error": 2,
   "type": "loss of hydrogen bromide"
  },
  {
   "product": "N=CC(=N)CBr",
   "reaction_energy": -74,
   "error": 2
  },
  {
   "product": "N=C=C(Br)CN",
   "reaction_energy": -11,
   "error": 2
  }
 ]
}
{
 "reactant": "O=[N+]([O-])C(Br)CC(F)(F)F",
 "reactions_kj_mol": [
  {
   "product": "FC(F)(F)/C=C/Br.O=NO",
   "reaction_energy": 67,
   "error": 3
  },
  {
   "product": "[O-]/[N+](O)=C(/Br)CC(F)(F)F",
   "reaction_energy": 52,
   "error": 3,
   "type": "[1,3] hydrogen shift"
  },
  {
   "product": "[O-]/[N+](O)=C(\\Br)CC(F)(F)F",
   "reaction_energy": 53,
   "error": 3,
   "type": "[1,3] hydrogen shift"
  },
  {
   "product": "O=NOC(Br)CC(F)(F)F",
   "reaction_energy": -16,
   "error": 3,
   "type": "[1,2] shift of a group"
  },
  {
   "product": "O=CCC(F)(F)F.O=NBr",
   "reaction_energy": -8,
   "error": 3
  },
  {
   "product": "FC(F)=CC(F)Br.O=NO",
   "reaction_energy": 131,
   "error": 3
  }
 ]
}